Computed reactions, easiest found (gas phase, no zero-point energy; relative to separate molecules; ±0.9 kcal/mol)

O=CO.c1coc(-c2cccs2)c1
1. O=COC1CC=C(c2cccs2)O1; barrier 37.5 kcal/mol, ΔE -2.6 kcal/mol
2. O=COC1C=C(c2ccco2)SC1; barrier 37.7 kcal/mol, ΔE 3.6 kcal/mol
3. O[C@@H]1O[C@@H]2C=C[C@@]1(c1cccs1)O2; barrier 39.2 kcal/mol, ΔE 20.8 kcal/mol
4. O=CO[C@@H]1C=CO[C@H]1c1cccs1; barrier 44.9 kcal/mol, ΔE 5.2 kcal/mol
5. O=CO[C@@H]1C=CS[C@H]1c1ccco1; barrier 45.2 kcal/mol, ΔE 9.2 kcal/mol
6. O[C@@H]1O[C@H]2C=COC2=C2SC=C[C@H]21; barrier 48.6 kcal/mol, ΔE 28.3 kcal/mol
7. O=C(O)C1(c2ccco2)C=CCS1; barrier 55.9 kcal/mol, ΔE -1.0 kcal/mol